Computed reactions, easiest found (gas phase, electronic energies; reactants and products apart; from a machine-learned potential)

C=[O+][O-].ClCc1ccc[nH]1
→ ClC[C@@]12NC=C[C@@H]1COO2: barrier -1 ± 1 kcal/mol; energy change -48 ± 1 kcal/mol
→ ClCC1=C[C@@H]2COO[C@@H]2N1: barrier 1 ± 1 kcal/mol; energy change -49 ± 1 kcal/mol
→ ClC[C@@]12COO[C@@H]1C=CN2: barrier 1 ± 1 kcal/mol; energy change -44 ± 1 kcal/mol
→ ClCC1=C[C@@H]2OOC[C@@H]2N1: barrier 3 ± 1 kcal/mol; energy change -43 ± 1 kcal/mol
→ C=O.[O-][NH+]1C=CC=C1CCl: barrier 17 ± 1 kcal/mol; energy change -12 ± 1 kcal/mol

---

N=C(NS)P([SiH3])C(O)=C=CO
→ N/C(=N/S)P([SiH3])C(O)=C=CO: barrier 48 ± 1 kcal/mol; energy change 2 ± 1 kcal/mol
→ N=C(PC(O)=C=CO)N([SiH3])S: barrier 61 ± 1 kcal/mol; energy change -3 ± 1 kcal/mol

---

C=C=C(C)OC.CNC(C)(C)P
→ C=CC(C)(OC)PC(C)(C)NC: barrier 33 ± 2 kcal/mol; energy change -30 ± 1 kcal/mol